Hydrogen transfer between molecules, calculated barrier and reaction energy (electronic energies, gas phase; relative to the pair in contact; products in contact)

(barrier, reaction energy; kJ/mol)
C=C[O-].CN(C)CC(=O)N=[N+]=[N-] → C=CO.CN(C)/C=C(\[O-])N=[N+]=[N-]: 15 ± 4, -7 ± 4
CC(=O)[O-].[N-]=[N+]=NC(=O)COC(F)(F)F → CC(=O)O.[N-]=[N+]=N/C([O-])=C/OC(F)(F)F: 43 ± 4, +28 ± 4
[C-]#N.[N-]=[N+]=NC(=O)CBr → C#N.[N-]=[N+]=N/C([O-])=C/Br: 31 ± 3, -2 ± 3
CC(=O)N=[N+]=[N-].CC(=O)[O-] → C=C([O-])N=[N+]=[N-].CC(=O)O: 46 ± 3, +41 ± 3
C=C[O-].CC(=O)OCC(=O)N=[N+]=[N-] → C=C([O-])OCC(=O)N=[N+]=[N-].C=CO: 45 ± 4, +29 ± 4
[C-]#N.[N-]=[N+]=NC(=O)CC1CO1 → C#N.[N-]=[N+]=N/C([O-])=C\C1CO1: 32 ± 3, -25 ± 3
CC(=O)[O-].[N-]=[N+]=NC(=O)CCF → CC(=O)O.[N-]=[N+]=N/C([O-])=C/CF: 43 ± 4, +34 ± 4
CC(=O)N=[N+]=[N-].O=N[O-] → C=C([O-])N=[N+]=[N-].O=NO: 46 ± 3, +44 ± 3
F.[C-]#CC=C → C#CC=C.[F-]: 88 ± 2, +51 ± 2
[N-]=[N+]=NC(=O)Cc1ccc(Cl)cc1.[N-]=[N+]=[N-] → [N-]=[N+]=N.[N-]=[N+]=N/C([O-])=C\c1ccc(Cl)cc1: 46 ± 5, +25 ± 5
O=N[O-].[N-]=[N+]=NC(=O)CC(=O)O → O=NO.[N-]=[N+]=N/C([O-])=C\C(=O)O: 26 ± 4, 0 ± 4
CS(=O)(=O)CC(=O)N=[N+]=[N-].[C-]#N → C#N.C=S(=O)([O-])CC(=O)N=[N+]=[N-]: 84 ± 4, +77 ± 4